Calculated reaction path (gas phase, no zero-point energy; ±0.6 kcal/mol)

C=C1CCNCC1F → C=NCC(F)C(=C)C

Reactant (Å):
C -0.2 0.1 2.2
C -0.0 0.4 0.9
C -1.0 1.0 -0.0
C -0.9 0.4 -1.4
N -0.4 -1.0 -1.4
C 0.9 -1.0 -0.9
C 1.2 -0.0 0.2
F 1.8 1.1 -0.4
H 0.5 -0.3 2.8
H -1.2 0.4 2.7
H -2.0 0.9 0.4
H -0.8 2.1 -0.1
H -1.9 0.4 -1.9
H -0.2 1.0 -2.0
H -1.1 -1.5 -0.8
H 1.6 -0.9 -1.7
H 1.1 -2.0 -0.5
H 2.0 -0.4 0.9

Transition state (Å), 53.8 kcal/mol above it:
C -0.6 -0.5 1.6
C 0.1 0.6 0.9
C -0.8 1.4 0.0
C -1.0 0.2 -1.3
N -0.5 -1.0 -1.0
C 0.9 -0.9 -0.8
C 1.3 0.2 0.3
F 2.0 1.2 -0.3
H 0.0 -1.2 2.2
H -1.6 -0.3 2.0
H -1.8 1.6 0.4
H -0.3 2.2 -0.4
H -2.0 0.2 -1.5
H -0.4 0.8 -2.0
H -0.8 -1.1 0.5
H 1.4 -0.5 -1.7
H 1.4 -1.9 -0.5
H 2.0 -0.3 1.0

Product (Å), at +11.8 kcal/mol:
C -0.5 -0.7 1.9
C -0.2 0.5 1.1
C -0.8 1.7 1.2
C -0.5 -0.3 -2.7
N -0.5 -0.6 -1.5
C 0.8 -0.8 -0.9
C 1.0 0.4 0.1
F 1.2 1.5 -0.6
H 0.3 -1.1 2.3
H -1.3 -0.4 2.6
H -1.6 1.8 1.9
H -0.5 2.6 0.6
H -1.5 -0.1 -3.3
H 0.4 -0.0 -3.3
H -1.0 -1.4 1.2
H 1.6 -0.7 -1.6
H 0.8 -1.7 -0.4
H 1.9 0.2 0.7

Bond lengths, start to saddle to product (Å; atoms in order): C3–C4 1.54, 1.77, 4.41; N5–H15 1.01, 1.61, 2.89; C1–H15 3.48, 1.21, 1.09


CCC1COC1=N → C=CCC.N=C=O (retro-[2+2] cycloaddition)

Reactant (Å):
C -0.3 -0.3 -1.7
C -1.2 0.2 -0.6
C -0.4 0.2 0.8
C 0.2 -1.1 1.3
O 1.5 -0.4 1.2
C 1.0 0.7 0.8
N 1.5 1.8 0.5
H 0.6 0.2 -1.8
H -0.9 -0.3 -2.6
H -0.1 -1.4 -1.5
H -1.4 1.3 -0.8
H -2.1 -0.3 -0.5
H -1.0 0.7 1.5
H -0.0 -1.4 2.3
H 0.2 -1.9 0.6
H 2.5 1.8 0.6

Transition state (Å), 54.1 kcal/mol above it:
C -0.4 -0.5 -1.7
C -1.1 0.3 -0.5
C -0.6 0.0 0.8
C 0.1 -1.1 1.2
O 1.9 -0.1 1.6
C 1.1 0.7 0.9
N 1.2 1.8 0.3
H 0.7 -0.2 -1.7
H -0.8 -0.2 -2.6
H -0.5 -1.6 -1.6
H -1.1 1.3 -0.7
H -2.2 0.0 -0.5
H -1.1 0.6 1.6
H 0.2 -1.5 2.2
H 0.5 -1.8 0.5
H 2.1 2.1 0.2

Product (Å), at -6.2 kcal/mol:
C -0.6 -0.6 -1.6
C -1.3 0.2 -0.5
C -1.0 -0.3 0.9
C -0.2 -1.3 1.2
O 2.8 0.2 1.7
C 2.3 1.0 1.0
N 1.8 1.7 0.2
H 0.5 -0.5 -1.5
H -0.9 -0.2 -2.6
H -0.9 -1.6 -1.6
H -1.0 1.3 -0.6
H -2.4 0.2 -0.7
H -1.5 0.3 1.7
H -0.1 -1.5 2.2
H 0.3 -1.9 0.5
H 2.2 2.5 -0.2

Bond lengths, start to saddle to product (Å; atoms in order): C3–C6 1.51, 1.82, 3.57; C4–O5 1.46, 2.10, 3.36


C[C@H]1N=C[C@@]12CCO2 → C/C=N/C=C1\CCO1 (ring opening)

Reactant (Å):
C 1.4 1.6 -0.4
C -0.1 1.3 -0.4
N -0.8 1.1 -1.8
C -1.2 -0.1 -1.4
C -0.6 -0.1 -0.0
C 0.3 -1.3 0.4
C -0.7 -1.4 1.6
O -1.5 -0.3 1.1
H 1.5 2.5 -0.9
H 1.9 0.8 -1.0
H 1.8 1.6 0.6
H -0.7 2.0 0.2
H -1.9 -0.7 -2.0
H 0.4 -2.1 -0.3
H 1.3 -1.0 0.7
H -1.3 -2.4 1.6
H -0.3 -1.3 2.6

Transition state (Å), 28.5 kcal/mol above it:
C 0.2 1.4 -2.0
C 1.0 0.9 -0.8
N 1.1 1.7 0.3
C 1.1 0.8 1.3
C 0.4 -0.4 0.8
C -1.1 -0.5 0.6
C -0.8 -2.0 1.1
O 0.6 -1.6 1.3
H -0.8 1.6 -1.7
H 0.7 2.2 -2.4
H 0.1 0.6 -2.7
H 1.8 0.2 -1.0
H 1.6 0.9 2.3
H -1.4 -0.5 -0.5
H -1.7 0.1 1.2
H -0.9 -2.8 0.3
H -1.3 -2.2 2.0

Product (Å), at -6.3 kcal/mol:
C 0.1 2.5 -1.9
C 0.5 1.4 -0.9
N 0.6 1.6 0.3
C 1.0 0.5 1.1
C 0.4 -0.7 1.1
C -0.8 -1.3 0.3
C -0.5 -2.5 1.3
O 0.6 -1.8 1.9
H -0.1 3.4 -1.3
H 0.8 2.7 -2.6
H -0.8 2.1 -2.4
H 0.8 0.4 -1.4
H 1.7 0.7 1.9
H -0.5 -1.6 -0.7
H -1.7 -0.8 0.4
H -0.2 -3.4 0.9
H -1.3 -2.6 2.1

Bond lengths, start to saddle to product (Å; atoms in order): C2–C5 1.55, 2.11, 2.90